Computed reactions, easiest found (gas phase, electronic energies; reactants and products apart; closed-shell steps only)

reaction, barrier, reaction energy (kJ/mol)
C[C@H]1CO[C@H]2CCN12 >> CC(C=O)N1CCC1  296 ± 3  +18 ± 2
COC(=O)/C=C\B(O)O >> COC1(O)C=CB(O)O1  217 ± 3  +71 ± 3
COC(=O)/C=C\B(O)O >> C=O.O[B-](O)=CC=C=[OH+]  468 ± 3  +390 ± 3
O=C1NC(F)O1 >> N=C=O.O=CF  141 ± 2  -7 ± 2
O=C1NC(F)O1 >> N=CF.O=C=O  148 ± 2  -55 ± 2
O=C1NC(F)O1 >> F.O=C=NC=O  241 ± 2  0 ± 2
C=C1BN=CC1.C=CC(N)(Cl)Cl >> C=C1CC=[NH+][BH-]1Cl.C=CC(=N)Cl  -8 ± 4  -139 ± 4
C=C1BN=CC1.C=CC(N)(Cl)Cl >> C=C1CC=NB1CCC(N)(Cl)Cl  29 ± 4  -159 ± 4
C=CN(N)CCl >> C/C=[N+](\[NH-])CCl  203 ± 2  +69 ± 2
C=CN(N)CCl >> C/C=[N+](/N)[CH-]Cl  232 ± 2  +142 ± 2
C=CN(N)CCl >> C=CCl.C=NN  254 ± 2  +84 ± 2
C=CN(N)CCl >> C/C=[N+](/[NH-])CCl  329 ± 2  +89 ± 2
CNP(C)C.P=CC12C=C1N2 >> CN([C@H]1P[C@@]12C=CN2)P(C)C  153 ± 3  -249 ± 3
CCN(CC)/N=C(/C)N >> C=C(N)NN(CC)CC  266 ± 3  +65 ± 3
CCN(CC)/N=C(/C)N >> CC.CC/N=N\C(C)=N  336 ± 3  +129 ± 3
CCN(CC)/N=C(/C)N >> C.CCN(CC)N=C=N  462 ± 3  +129 ± 3
C#C/C(C)=C(/C)N >> C=C=C(C)C(C)=N  182 ± 2  -12 ± 2